Computed reactions, easiest found (electronic energies, gas phase; products apart, ions in contact; closed-shell steps only; machine-learned potential)

# BC(=C)[C@@]1(C)CO[C@H]1C
1. BC(=C)C(=C)C.CC=O; Ea = 255 ± 3 kJ/mol, ΔE 11 ± 3 kJ/mol
2. BC(=C)C(C)(C=C)CO; Ea = 269 ± 3 kJ/mol, ΔE -15 ± 3 kJ/mol
3. BC(=C)/C(C)=C\C.C=O; Ea = 275 ± 3 kJ/mol, ΔE 47 ± 3 kJ/mol

---

# SC1(Br)NCSNO1
1. Br.S=C1NCSNO1; Ea = 55 ± 3 kJ/mol, ΔE 2 ± 3 kJ/mol
2. N=[S+]CNC(=O)Br.[SH-]; Ea = 126 ± 9 kJ/mol, ΔE 15 ± 9 kJ/mol
3. ONSCNC(=S)Br; Ea = 158 ± 2 kJ/mol, ΔE -31 ± 2 kJ/mol
4. ONSC/N=C(/S)Br; Ea = 254 ± 2 kJ/mol, ΔE 18 ± 2 kJ/mol

---

# C[C@@H]1[C@@H](O)C[C@@]1(N)Cl
1. C[C@H]1C(=N)C[C@@H]1O.Cl; Ea = 112 ± 2 kJ/mol, ΔE 78 ± 2 kJ/mol
2. C[C@H]1C(N)=C[C@@H]1O.Cl; Ea = 138 ± 2 kJ/mol, ΔE 91 ± 2 kJ/mol
3. CC1=CCC1(N)Cl.O; Ea = 314 ± 2 kJ/mol, ΔE 77 ± 2 kJ/mol
4. C[C@H]1C(Cl)=C[C@@H]1O.N; Ea = 322 ± 2 kJ/mol, ΔE 106 ± 2 kJ/mol
5. C[C@H](C=O)[C@](C)(N)Cl; Ea = 326 ± 2 kJ/mol, ΔE -46 ± 2 kJ/mol
6. CCC(N)(Cl)CC=O; Ea = 329 ± 2 kJ/mol, ΔE -41 ± 2 kJ/mol

---

# CC(=O)N=C=CCCO
1. C/C(O)=N/C1=CCCO1; Ea = 43 ± 3 kJ/mol, ΔE -76 ± 3 kJ/mol
2. C=C=O.N#CCCCO; Ea = 217 ± 3 kJ/mol, ΔE 18 ± 3 kJ/mol
3. C=C/C=N/C(C)=O.C=O; Ea = 220 ± 3 kJ/mol, ΔE 48 ± 3 kJ/mol
4. CC(=O)/N=C1/CCCO1; Ea = 228 ± 3 kJ/mol, ΔE -124 ± 3 kJ/mol
5. C=O.CC=C=NC(C)=O; Ea = 404 ± 3 kJ/mol, ΔE 89 ± 3 kJ/mol

---

# C=C=C(O)C(CC)ON
1. CCC1O[NH2+]C(C)=C1[O-]; Ea = 251 ± 3 kJ/mol, ΔE -14 ± 3 kJ/mol
2. C/C=C\ON.CC#CO; Ea = 276 ± 3 kJ/mol, ΔE 135 ± 3 kJ/mol

---

# C#C/C(C)=N/[C@@](C)(N)[C@@H](O)Cl
1. C#C/C(C)=N/C(C)(N)C=O.Cl; Ea = 149 ± 3 kJ/mol, ΔE 57 ± 3 kJ/mol
2. C#CC(C)=N.CC(=N)C(O)Cl; Ea = 240 ± 3 kJ/mol, ΔE 45 ± 3 kJ/mol

---

# CCC(=O)/N=C(\PN)C1=CC1
1. CC/C(O)=N/C(P=N)C1=CC1; Ea = 138 ± 3 kJ/mol, ΔE 39 ± 3 kJ/mol
2. CCC(=O)N=C=C1CC1PN; Ea = 143 ± 3 kJ/mol, ΔE -42 ± 3 kJ/mol
3. CCC1(O)N=C(C2=CC2)PN1; Ea = 160 ± 3 kJ/mol, ΔE -10 ± 3 kJ/mol
4. CCC1N=C(C2=CC2)P(N)O1; Ea = 262 ± 3 kJ/mol, ΔE -103 ± 3 kJ/mol

---

# C=NCC1C(=C)n2[nH]op1o2
1. C=NCC1C(=C)N=[NH+]OP1[O-]; Ea = 13 ± 4 kJ/mol, ΔE -40 ± 3 kJ/mol
2. C=NCCC1=Cp2o[nH]n1o2; Ea = 150 ± 3 kJ/mol, ΔE 12 ± 3 kJ/mol

---

# COC1=NSN[SiH2]N1C#CCl
1. COC1=NSN[SiH]=[N+]1/[C-]=C/Cl; Ea = 182 ± 3 kJ/mol, ΔE 153 ± 9 kJ/mol
2. CC(Cl)=C=N[SiH2]NSN=C=O; Ea = 374 ± 3 kJ/mol, ΔE -116 ± 3 kJ/mol

---

# C=C1CN=CC1(O)P(C)ON
1. C=C1CN=CC1(O)P(C)(N)=O; Ea = 150 ± 9 kJ/mol, ΔE -307 ± 3 kJ/mol
2. C=C1CN[C@@H]2NOP(C)[C@]12O; Ea = 210 ± 3 kJ/mol, ΔE -37 ± 3 kJ/mol
3. C=C1CN=CC1(O)[PH]1(C)NO1; Ea = 236 ± 3 kJ/mol, ΔE 90 ± 3 kJ/mol
4. CP1ONC[C@@H]2CN=C[C@]21O; Ea = 256 ± 3 kJ/mol, ΔE -33 ± 3 kJ/mol
5. CP(ON)C1(C)CN=CC1=O; Ea = 270 ± 3 kJ/mol, ΔE -70 ± 3 kJ/mol
6. C=C1C=NC=C1P(C)ON.O; Ea = 306 ± 3 kJ/mol, ΔE 25 ± 3 kJ/mol
7. C=CC/N=C\C(=O)P(C)ON; Ea = 356 ± 3 kJ/mol, ΔE 69 ± 3 kJ/mol

---

# CCC(C)([SiH3])CC=O
1. CCC1(C)CCO[SiH2]1; Ea = 193 ± 2 kJ/mol, ΔE -148 ± 2 kJ/mol
2. CCC(C)([SiH3])/C=C/O; Ea = 288 ± 2 kJ/mol, ΔE 31 ± 2 kJ/mol
3. CCC(C)([SiH3])/C=C\O; Ea = 310 ± 2 kJ/mol, ΔE 36 ± 2 kJ/mol

---

# C#C[C@@]1(C)S[C@H]1O
1. C=C=C(C)SC=O; Ea = 150 ± 2 kJ/mol, ΔE -49 ± 2 kJ/mol
2. C#CC(C)(S)C=O; Ea = 154 ± 2 kJ/mol, ΔE -11 ± 2 kJ/mol
3. CC1=C=CSC1O; Ea = 216 ± 2 kJ/mol, ΔE 103 ± 9 kJ/mol
4. C#CC(=S)C(C)O; Ea = 222 ± 2 kJ/mol, ΔE -3 ± 2 kJ/mol
5. C#CC(C)(O)C=S; Ea = 238 ± 9 kJ/mol, ΔE 18 ± 2 kJ/mol